Calculated reactions, lowest barriers found (electronic energies, gas phase; reactants and products apart; from a machine-learned potential)

Reactions of C1=CCC=C1.S/C=C\CCl
→ S[C@H]1[C@@H](CCl)[C@@H]2C=C[C@H]1C2: ΔE -114 ± 3 kJ/mol, barrier 94 ± 3 kJ/mol
→ ClC/C=C\SC1CC=CC1: ΔE -80 ± 3 kJ/mol, barrier 202 ± 3 kJ/mol

---

Reactions of C=[N+]=[N-].NC/C=C/CCl
→ NC[C@H]1N=NC[C@@H]1CCl: ΔE -169 ± 3 kJ/mol, barrier 63 ± 3 kJ/mol
→ NC[C@H]1CN=N[C@@H]1CCl: ΔE -161 ± 3 kJ/mol, barrier 70 ± 3 kJ/mol
→ N#N.[CH2-][NH2+]C/C=C/CCl: ΔE -10 ± 3 kJ/mol, barrier 110 ± 3 kJ/mol
→ C=CC(CN)CCl.N#N: ΔE -295 ± 3 kJ/mol, barrier 128 ± 3 kJ/mol
→ C#[N+][N-]C(CN)CCCl: ΔE 2 ± 3 kJ/mol, barrier 158 ± 3 kJ/mol
→ C#[N+][N-]C(CCl)CCN: ΔE 7 ± 3 kJ/mol, barrier 169 ± 3 kJ/mol

---

Reactions of C=[N+]=[N-].ClC/C=C/Oc1ccccc1
→ ClC[C@H]1N=NC[C@@H]1Oc1ccccc1: ΔE -153 ± 4 kJ/mol, barrier 64 ± 4 kJ/mol
→ ClC[C@H]1CN=N[C@@H]1Oc1ccccc1: ΔE -154 ± 4 kJ/mol, barrier 75 ± 4 kJ/mol
→ ClC/C=C/OC1=CC=C[C@H]2N=NC[C@@H]12: ΔE -25 ± 4 kJ/mol, barrier 107 ± 4 kJ/mol
→ ClC/C=C/O[C@]12C=CC=C[C@H]1CN=N2: ΔE -23 ± 4 kJ/mol, barrier 113 ± 4 kJ/mol
→ C=NN1[C@H](CCl)[C@H]1Oc1ccccc1: ΔE -23 ± 4 kJ/mol, barrier 117 ± 4 kJ/mol

---

Reactions of C#CC/C=C/CCl.C=[N+]=[N-]
→ C#CC[C@H]1CN=N[C@@H]1CCl: ΔE -158 ± 3 kJ/mol, barrier 65 ± 3 kJ/mol
→ C#CC[C@H]1N=NC[C@@H]1CCl: ΔE -161 ± 3 kJ/mol, barrier 66 ± 3 kJ/mol
→ ClC/C=C/CC1=CCN=N1: ΔE -233 ± 3 kJ/mol, barrier 70 ± 3 kJ/mol
→ ClC/C=C/CC1=CN=NC1: ΔE -224 ± 3 kJ/mol, barrier 76 ± 3 kJ/mol
→ C#CC[C@H]1[C@H](CCl)N1N=C: ΔE -24 ± 3 kJ/mol, barrier 132 ± 3 kJ/mol
→ C#CCCC(CCl)[N-][N+]#C: ΔE 7 ± 3 kJ/mol, barrier 156 ± 3 kJ/mol
→ C#CC(/C=C/CCl)NN=C: ΔE -54 ± 3 kJ/mol, barrier 199 ± 9 kJ/mol
→ C#CC/C=C/C=N\N=C.Cl: ΔE -38 ± 3 kJ/mol, barrier 216 ± 3 kJ/mol

---

Reactions of C=C(C)/C=C/CCl.CBC
→ CB(C)C(C)(C)/C=C/CCl: ΔE -113 ± 3 kJ/mol, barrier 37 ± 3 kJ/mol
→ CB(C)C(C=C(C)C)CCl: ΔE -132 ± 3 kJ/mol, barrier 114 ± 3 kJ/mol

---

Reactions of CBC.COC/C=C/CCl
→ COCCC(CCl)B(C)C: ΔE -136 ± 3 kJ/mol, barrier 15 ± 3 kJ/mol
→ COCC(CCCl)B(C)C: ΔE -149 ± 3 kJ/mol, barrier 17 ± 3 kJ/mol
→ C.CB/C(=C\COC)CCl: ΔE -18 ± 3 kJ/mol, barrier 148 ± 3 kJ/mol

---

Reactions of CBC.O=C(O)C/C=C\CCl
→ C[B-]1(C)OC(=[OH+])CC1CCCl: ΔE -168 ± 3 kJ/mol, barrier 4 ± 3 kJ/mol
→ C.CB/C(=C/CC(=O)O)CCl: ΔE -26 ± 3 kJ/mol, barrier 130 ± 3 kJ/mol

---

Reactions of C=CCCl.CBC
→ CB(C)CCCCl: ΔE -144 ± 2 kJ/mol, barrier 7 ± 2 kJ/mol
→ CB(C)C(C)CCl: ΔE -145 ± 2 kJ/mol, barrier 10 ± 2 kJ/mol
→ CBC(CC)CCl: ΔE -93 ± 2 kJ/mol, barrier 81 ± 2 kJ/mol
→ CBCC(C)CCl: ΔE -112 ± 2 kJ/mol, barrier 89 ± 2 kJ/mol
→ CB(C)/C=C\CCl.[H][H]: ΔE 3 ± 2 kJ/mol, barrier 110 ± 2 kJ/mol
→ C=CC(Cl)B(C)C.[H][H]: ΔE 3 ± 2 kJ/mol, barrier 119 ± 2 kJ/mol
→ C.C=CC(Cl)BC: ΔE -18 ± 2 kJ/mol, barrier 148 ± 2 kJ/mol

---

Reactions of CBC.COC(=O)/C=C\CCl
→ COC(/C=C\CCl)OB(C)C: ΔE -145 ± 3 kJ/mol, barrier 34 ± 3 kJ/mol
→ CBOC(C)(/C=C\CCl)OC: ΔE -109 ± 3 kJ/mol, barrier 103 ± 3 kJ/mol

---

Reactions of CBC.O=[N+]([O-])/C=C/CCl
→ CB(C)O/[N+]([O-])=C\CCCl: ΔE -219 ± 3 kJ/mol, barrier 44 ± 3 kJ/mol
→ CB(C)O[NH+]([O-])/C=C/CCl: ΔE -134 ± 3 kJ/mol, barrier 78 ± 3 kJ/mol
→ C[BH-]1CON(/C=C/CCl)[OH+]1: ΔE -5 ± 3 kJ/mol, barrier 203 ± 9 kJ/mol
→ CB(C)O.O=N/C=C/CCl: ΔE -250 ± 3 kJ/mol, barrier 225 ± 9 kJ/mol
→ C[BH-](C)[O+](/C=C/CCl)N=O: ΔE -11 ± 3 kJ/mol, barrier 260 ± 3 kJ/mol

---

Reactions of CCO.ClC/C=C/CCl
→ CCOC(CCl)CCCl: ΔE -77 ± 3 kJ/mol, barrier 215 ± 3 kJ/mol
→ C[C@H](O)[C@H](CCl)CCCl: ΔE -109 ± 3 kJ/mol, barrier 360 ± 3 kJ/mol
→ OCCC(CCl)CCCl: ΔE -102 ± 3 kJ/mol, barrier 378 ± 3 kJ/mol

---

Reactions of CCO.CS(=O)(=O)/C=C/CCl
→ CCOC(CCCl)S(C)(=O)=O: ΔE -79 ± 3 kJ/mol, barrier 228 ± 3 kJ/mol
→ CC=O.CS(=O)(=O)CCCCl: ΔE -67 ± 3 kJ/mol, barrier 229 ± 9 kJ/mol
→ CC(O)C(C=S(C)(=O)O)CCl: ΔE 51 ± 3 kJ/mol, barrier 282 ± 3 kJ/mol